Calculated barriers (gas phase, electronic energies; machine-learned potential, ±0.6 kcal/mol)

Start: C=CC1(C#N)OCO1

| product | barrier (kcal/mol) |
|---|---|
| C=CC(=O)C#N.C=O | 38 |